Computed reactions, easiest found (electronic energies, gas phase; reactants and products apart; closed-shell steps only)

Reactions of C/C=C(/C)OCC(C)C

| product | barrier (kcal/mol) | reaction energy (kcal/mol) | kind |
|---|---|---|---|
| C=C=CC.CC(C)CO | 80.8 ± 0.4 | 31.9 ± 0.4 |  |
| C/C=C(/C)OC(C)CC | 93.2 ± 0.4 | -0.9 ± 0.4 |  |
| C/C=C/C.CC(C)C=O | 97.7 ± 0.5 | 7.4 ± 0.4 |  |
| C[C@H]1CO[C@H](C)[C@H](C)C1 | 112.1 ± 0.5 | -18.5 ± 0.4 |  |

Reactions of CN[NH+](/C=C\N)[B-]12CN(C)C1O2

| product | barrier (kcal/mol) | reaction energy (kcal/mol) | kind |
|---|---|---|---|
| CN[NH+](/C=C\N)B1CN(C)[CH-]O1 | 47.9 ± 2.2 | 21.2 ± 2.2 | ring opening |

Reactions of O=C=C([S-])C(=[OH+])C1CC1

| product | barrier (kcal/mol) | reaction energy (kcal/mol) | kind |
|---|---|---|---|
| O=C=C(S)C(=O)C1CC1 | 1.9 ± 0.6 | -11.4 ± 0.6 | [1,4] hydrogen shift |
| C/C=C\C(=[OH+])C([S-])=C=O | 53.7 ± 2.1 | -7.6 ± 0.6 |  |

Reactions of OCC1C=CN1

| product | barrier (kcal/mol) | reaction energy (kcal/mol) | kind |
|---|---|---|---|
| N=C/C=C/CO | 28.3 ± 0.4 | -18.0 ± 0.4 | ring opening |
| C1=CNC1.C=O | 58.9 ± 0.5 | 23.2 ± 0.4 | loss of formaldehyde |
| C=C1C=CN1.O | 75.3 ± 0.4 | 12.0 ± 0.4 | loss of water |
| C1O[C@H]2CN[C@@H]12 | 80.3 ± 0.4 | 10.2 ± 0.4 |  |

Reactions of CC1=C[C@]2(C)C[C@H](O1)S2

| product | barrier (kcal/mol) | reaction energy (kcal/mol) | kind |
|---|---|---|---|
| CC(=O)/C=C(/C)CC=S | 22.0 ± 0.6 | -0.2 ± 0.7 |  |
| C=CO/C(C)=C\C(C)=S | 49.2 ± 0.6 | 16.6 ± 0.6 |  |
| C=CS/C(C)=C\C(C)=O | 52.4 ± 2.1 | 6.4 ± 0.7 |  |

Reactions of CCN(C)[C@H]1C[C@@]1(C)O

| product | barrier (kcal/mol) | reaction energy (kcal/mol) | kind |
|---|---|---|---|
| CCN(C)C(C)C(C)=O | 61.5 ± 0.6 | -17.1 ± 0.6 |  |

Reactions of CC1NC(=S)O1.COC(N)PBr

| product | barrier (kcal/mol) | reaction energy (kcal/mol) | kind |
|---|---|---|---|
| CO[C@H](N)P(Br)[C@]1([S-])[NH2+][C@@H](C)O1 | 57.6 ± 0.8 | -3.0 ± 0.8 | addition |

Reactions of CPN=C=C(N)OC(C)=O

| product | barrier (kcal/mol) | reaction energy (kcal/mol) | kind |
|---|---|---|---|
| CC(=O)O.CPN=C=C=N | 38.2 ± 0.7 | 24.5 ± 0.7 | loss of acetic acid |
| C=C=O.C[PH]#[N+]/C=C(\N)[O-] | 41.0 ± 0.7 | -4.4 ± 0.7 | loss of ketene |
| C/P=N/C=C(\N)OC(C)=O | 43.9 ± 0.7 | -20.6 ± 0.7 | [1,3] hydrogen shift |
| CP/N=C1\C(=N)OC1(C)O | 54.7 ± 0.8 | -4.5 ± 0.7 |  |
| C=C=O.CPN=C=C(N)O | 73.3 ± 0.8 | 38.1 ± 0.7 | loss of ketene |

Reactions of C=NCC(=S)Cl.CNOC(C)S

| product | barrier (kcal/mol) | reaction energy (kcal/mol) | kind |
|---|---|---|---|
| CNOC(C)SCNCC(=S)Cl | 32.3 ± 0.9 | -19.1 ± 0.9 | addition |

Reactions of C=C(C)C(N)(F)CC

| product | barrier (kcal/mol) | reaction energy (kcal/mol) | kind |
|---|---|---|---|
| C=C(C)C(=N)CC.F | 40.3 ± 0.6 | 13.1 ± 0.6 | loss of hydrogen fluoride |
| C=C(C)/C(N)=C\C.F | 43.9 ± 0.6 | 19.0 ± 0.6 | loss of hydrogen fluoride |
| C=C(C)/C(N)=C/C.F | 44.4 ± 0.6 | 15.6 ± 0.6 | loss of hydrogen fluoride |
| C=C.CC(C)=C(N)F | 63.3 ± 0.6 | 31.1 ± 0.6 | loss of ethylene |
| CCC1(F)NC1(C)C | 73.7 ± 0.6 | 13.9 ± 0.6 |  |
| CC1(C)CCC1(N)F | 98.4 ± 0.6 | 1.6 ± 0.6 |  |
| C=CC.CCC(=N)F | 103.2 ± 0.6 | 19.5 ± 0.6 | loss of propene |
| C[C@H]1CCC[C@]1(N)F | 106.5 ± 0.6 | -14.5 ± 0.6 |  |

Reactions of CCN1C=C(S)C1

| product | barrier (kcal/mol) | reaction energy (kcal/mol) | kind |
|---|---|---|---|
| C=C(S)/C=N/CC | 28.4 ± 0.5 | -22.5 ± 0.5 | ring opening |
| CCN1C[C@H]2S[C@H]21 | 40.3 ± 0.5 | -4.0 ± 0.5 |  |
| C=C.SC1C=NC1 | 55.3 ± 0.5 | 17.7 ± 0.5 | loss of ethylene |

Reactions of CSC(C)(C)CCOC(C)C

| product | barrier (kcal/mol) | reaction energy (kcal/mol) | kind |
|---|---|---|---|
| CC(C)=O.CCC(C)(C)SC | 90.7 ± 2.1 | -1.2 ± 0.8 | loss of acetone |
| CCCOCCC(C)(C)SC | 136.6 ± 0.9 | 3.6 ± 0.8 |  |